Easiest computed reactions found for O=C1C=C(C(F)F)C(=O)O1, by partner (gas phase, no zero-point energy; relative to separate molecules; machine-learned potential)

- nitrone → CN1COC2(OC(=O)C=C2C(F)F)O1 (barrier 7 ± 1 kcal/mol, reaction energy -13 ± 1 kcal/mol)
- hydrazine → NNC(=O)/C(=C\C(=O)O)C(F)F (barrier 15 ± 1 kcal/mol, reaction energy -20 ± 1 kcal/mol)
- 1,3-butadiene → O=C1OC(=O)[C@@]2(C(F)F)CC=CC[C@@H]12 (barrier 15 ± 1 kcal/mol, reaction energy -45 ± 1 kcal/mol)
- acetic acid → CC(=O)OC1(O)C=C(C(F)F)C(=O)O1 (barrier 15 ± 1 kcal/mol, reaction energy -3 ± 1 kcal/mol)
- formic acid → O=COC1(O)OC(=O)C=C1C(F)F (barrier 17 ± 1 kcal/mol, reaction energy -1 ± 1 kcal/mol)
- boron trifluoride → O=C1OC(F)(OB(F)F)C=C1C(F)F (barrier 25 ± 1 kcal/mol, reaction energy 5 ± 1 kcal/mol)
- 1-methoxybutadiene → CO/C=C/CCC1C(=O)OC(=O)C1=C(F)F (barrier 36 ± 2 kcal/mol, reaction energy -19 ± 1 kcal/mol)
- hydrogen fluoride → O=C1C=C(C(F)F)C(O)(F)O1 (barrier 37 ± 1 kcal/mol, reaction energy -3 ± 1 kcal/mol)